Computed reactions, easiest found (gas phase, no zero-point energy; reactants and products apart; closed-shell steps only)

{
  "reactant": "CC1=C(C(O)CCl)N1",
  "reactions_kcal_mol": [
    {
      "product": "C=C1N/C1=C/CCl.O",
      "reaction_energy": -3.2,
      "barrier": 56.3,
      "error": 0.6,
      "type": "loss of water"
    },
    {
      "product": "C=C(O)C1=C(C)N1.Cl",
      "reaction_energy": 11.6,
      "barrier": 63.6,
      "error": 0.6,
      "type": "loss of hydrogen chloride"
    }
  ]
}

* * *

{
  "reactant": "CC1(C)OC(CC(=O)F)=CP1",
  "reactions_kcal_mol": [
    {
      "product": "CC(C)=[PH]=CC(=O)CC(=O)F",
      "reaction_energy": 32.3,
      "barrier": 38.6,
      "error": 0.8,
      "type": "ring opening"
    },
    {
      "product": "CC1(C)OC(C=C=O)=CP1.F",
      "reaction_energy": 27.2,
      "barrier": 62.0,
      "error": 0.8,
      "type": "loss of hydrogen fluoride"
    },
    {
      "product": "CC1(C)[OH+]C(CC(=O)F)=C[P-]1",
      "reaction_energy": 56.2,
      "barrier": 64.5,
      "error": 0.8,
      "type": "hydrogen shift"
    },
    {
      "product": "C=C(C)PCC(=O)CC(=O)F",
      "reaction_energy": 7.3,
      "barrier": 64.9,
      "error": 0.8
    },
    {
      "product": "C=C1C=PC(C)(C)O1.O=CF",
      "reaction_energy": 24.9,
      "barrier": 71.0,
      "error": 0.8
    }
  ]
}

* * *

{
  "reactant": "CC1(N)N=C[SiH2]1",
  "reactions_kcal_mol": [
    {
      "product": "C/C(N)=N\\C=[SiH2]",
      "reaction_energy": 8.1,
      "barrier": 25.6,
      "error": 0.5,
      "type": "ring opening"
    },
    {
      "product": "CC1=N[CH-][SiH2][NH2+]1",
      "reaction_energy": 12.5,
      "barrier": 33.7,
      "error": 0.4,
      "type": "[1,2] shift of a group"
    },
    {
      "product": "CC(=N)[SiH2]C=N",
      "reaction_energy": -5.0,
      "barrier": 40.2,
      "error": 2.0
    },
    {
      "product": "C#N.CC(N)=[SiH2]",
      "reaction_energy": 24.8,
      "barrier": 44.8,
      "error": 0.5,
      "type": "retro-[2+2] cycloaddition"
    },
    {
      "product": "[C-]#[N+]C(C)(N)[SiH3]",
      "reaction_energy": 1.9,
      "barrier": 60.6,
      "error": 0.5
    }
  ]
}

* * *

{
  "reactant": "C1NC2ON12.N=C(O)C(=O)Cl",
  "reactions_kcal_mol": [
    {
      "product": "O=CNCNNC(=O)C(=O)Cl",
      "reaction_energy": -81.2,
      "barrier": 26.1,
      "error": 0.8
    },
    {
      "product": "N=C(O)[C@@](O)(Cl)N1CN2O[C@H]21",
      "reaction_energy": -7.8,
      "barrier": 29.5,
      "error": 0.8,
      "type": "addition"
    }
  ]
}